Addition: 25 computed examples (gas phase, electronic energies; relative to separate molecules; closed-shell steps only; from a machine-learned potential)

barrier, reaction energy in kcal/mol
B.C[Si](C)(C)c1ccccc1>>B[C@@H]1C=CC=C[C@H]1[Si](C)(C)C  11.1 ± 0.8  0.9 ± 0.8
CCC1=C2CC12.CCN/N=C\O>>CC/N=N/[C@@H](O)[C@@]1(CC)[C@@H]2C[C@@H]21  15.4 ± 0.8  -42.2 ± 0.8
CC#CC(N)O.CN1OC=C1O>>C/C=C(\[C@@H](N)O)[C@H]1ON(C)C1=O  19.9 ± 0.8  -66.2 ± 0.8
O=[O+][O-].c1ccc(-c2ccccc2)cc1>>OOOc1ccc(-c2ccccc2)cc1  33.5 ± 2.1  -44.7 ± 0.6
BO.Clc1ccccc1>>OBC1C=C(Cl)C=CC1  38.5 ± 0.7  2.1 ± 0.6
BC.Cc1ccccc1>>CBC1C=CCC(C)=C1  39.6 ± 0.7  -0.1 ± 0.7
CO.O=C(O)c1ccccc1>>COC1C=CC=CC1=C(O)O  41.5 ± 0.6  32.4 ± 0.5
C=C(C)c1ccccc1.F>>CC(C)(F)c1ccccc1  41.7 ± 0.7  -15.6 ± 0.7
Br.FC(F)c1ccccc1>>FC(F)[C@H]1C=C[C@H](Br)C=C1  42.1 ± 0.8  12.2 ± 0.8
Cl.NCc1ccccc1>>NCC1(Cl)C=CC=CC1  42.6 ± 0.7  13.4 ± 0.6
Br.Clc1ccccc1>>ClC1=CC=CC(Br)C1  43.0 ± 0.7  11.6 ± 0.6
C[Si](C)(C)c1ccccc1.Cl>>C[Si](C)(C)C1(Cl)C=CC=CC1  44.1 ± 0.8  16.4 ± 0.8
BO.Sc1ccccc1>>OBC1C=CCC=C1S  44.6 ± 0.7  0.0 ± 0.7
Cl.c1ccc(C2CC2)cc1>>ClC1C=CC=C(C2CC2)C1  45.9 ± 0.8  14.3 ± 0.7
Cl.OB(O)c1ccccc1>>OB(O)C1=CC=CCC1Cl  47.7 ± 0.7  14.3 ± 0.7
CC(=O)Oc1ccccc1.[SiH4]>>CC(=O)O[C@H]1C=C[C@H]([SiH3])C=C1  47.8 ± 0.8  1.9 ± 0.8
Cl.NC(=O)c1ccccc1>>NC(=O)[C@H]1C=C[C@H](Cl)C=C1  48.7 ± 0.8  18.6 ± 0.7
Cl.c1ccc(C2CC2)cc1>>ClC1C=CC(C2CC2)=CC1  49.5 ± 0.8  15.6 ± 0.7
CC#Cc1ccccc1.CCO>>CCO/C(C)=C/c1ccccc1  49.8 ± 0.5  -29.4 ± 0.5
COC(=O)c1ccccc1.[SiH4]>>COC(=O)[C@H]1C=C[C@H]([SiH3])C=C1  51.5 ± 0.8  8.2 ± 0.8
C#N.C=C(C)c1ccccc1>>C=C(C)[C@H]1C=C[C@H](C#N)C=C1  55.5 ± 0.8  10.6 ± 0.8
O=C(O)c1ccccc1.c1ccoc1>>O=C(O)C1(c2ccco2)C=CCC=C1  63.3 ± 0.6  14.1 ± 0.6
BO.OB(O)c1ccccc1>>BOC1C=CC(B(O)O)=CC1  66.8 ± 0.8  20.3 ± 0.8
CS.[SiH3]c1ccccc1>>[SiH3]C1=CCC=CC1CS  71.9 ± 0.7  10.2 ± 0.7
C=C/C=C/OC.c1ccccc1>>C=C/C=C/OCC1C=CCC=C1  80.8 ± 0.6  10.9 ± 0.5